Lowest calculated barriers found (electronic energies, gas phase; reactants and products apart; closed-shell steps only)

Start: C/N=C(/N)CCN
- CNC(=N)CCN: ΔE = -14 ± 2 kJ/mol, activation energy 189 ± 2 kJ/mol

Start: CN(N)SN.O=C1CC1OP
- CN(NC(=O)CCOP)SN: ΔE = -269 ± 3 kJ/mol, activation energy 106 ± 3 kJ/mol

Start: CSC1=C(N)N/C(=C/O)O1
- CSc1oc(CO)nc1N: ΔE = -113 ± 3 kJ/mol, activation energy 242 ± 3 kJ/mol
- CSC1=C([NH-])[NH2+]/C(=C/O)O1: ΔE = 184 ± 3 kJ/mol, activation energy 278 ± 3 kJ/mol

Start: CC[C@@]1(N)[C@H]2CSN21
- C/C=C(\N)C1CSN1: ΔE = -54 ± 2 kJ/mol, activation energy 190 ± 3 kJ/mol
- C/C=C(/N)C1CSN1: ΔE = -45 ± 2 kJ/mol, activation energy 198 ± 3 kJ/mol

Start: CC1=NC=CCC1=O
- CC1N=CC=CC1=O: ΔE = 2 ± 2 kJ/mol, activation energy 179 ± 3 kJ/mol
- CC1=[N+]=CCC=C1[O-]: ΔE = 148 ± 9 kJ/mol, activation energy 185 ± 2 kJ/mol
- C=C/C=N\C(C)=C=O: ΔE = 134 ± 2 kJ/mol, activation energy 193 ± 2 kJ/mol
- Cc1ncccc1O: ΔE = -85 ± 2 kJ/mol, activation energy 236 ± 2 kJ/mol
- C=C1N=CCCC1=O: ΔE = 10 ± 2 kJ/mol, activation energy 282 ± 2 kJ/mol
- C=C1NC=CCC1=O: ΔE = 12 ± 2 kJ/mol, activation energy 289 ± 2 kJ/mol
- C[C@@]12N[C@@H]1C=CC2=O: ΔE = 65 ± 2 kJ/mol, activation energy 323 ± 3 kJ/mol

Start: ON1CC[SiH2]C1
- C=NCC[SiH2]O: ΔE = -233 ± 2 kJ/mol, activation energy 153 ± 2 kJ/mol
- C1=NCC[SiH2]1.O: ΔE = -94 ± 2 kJ/mol, activation energy 230 ± 2 kJ/mol
- C1=NC[SiH2]C1.O: ΔE = -105 ± 2 kJ/mol, activation energy 259 ± 2 kJ/mol
- OCN1C[SiH2]C1: ΔE = -35 ± 2 kJ/mol, activation energy 354 ± 9 kJ/mol
- CC[SiH2]CN=O: ΔE = 49 ± 2 kJ/mol, activation energy 434 ± 2 kJ/mol

Start: C1=NCOC2=NCC=C12
- C1=NCOC2=C1CC=N2: ΔE = 16 ± 3 kJ/mol, activation energy 127 ± 3 kJ/mol
- C=NC=C=CCN=C=O: ΔE = 120 ± 3 kJ/mol, activation energy 239 ± 3 kJ/mol

Start: CC1=CC1N=N
- CC1=CC1.N#N: ΔE = -197 ± 2 kJ/mol, activation energy 72 ± 2 kJ/mol
- CC1C=C1.N#N: ΔE = -183 ± 2 kJ/mol, activation energy 87 ± 2 kJ/mol
- Cc1ccn[nH]1: ΔE = -314 ± 2 kJ/mol, activation energy 153 ± 2 kJ/mol
- C=C=C/C=N/N: ΔE = -84 ± 2 kJ/mol, activation energy 225 ± 2 kJ/mol